Retro-[4+2] cycloaddition, calculated (gas phase, electronic energies; products apart; closed-shell steps only)

(barrier, reaction energy; kcal/mol)
- CC1=COCC(C)C1 → C=C(C)C=O.C=CC: 56.7 ± 0.4, +26.6 ± 0.3
- CC1COSC=N1 → C/C=N\C=S.C=O: 47.7 ± 0.5, +19.5 ± 0.5
- COC1=C(F)SC=CN1C → C#C.C/N=C(\OC)C(F)=S: 64.3 ± 0.7, +43.5 ± 0.7
- CC1=NCCCC1C(C)C → C=C.C=N/C(C)=C/C(C)C: 68.5 ± 0.7, +48.2 ± 0.7
- CC1=C(Cl)CCCN1 → C=C.C=C(Cl)C(C)=N: 61.1 ± 0.6, +37.9 ± 0.6
- C=C1CC=C=C(OC)O1 → C#CC(=O)OC.C=C=C: 45.6 ± 0.4, +8.0 ± 0.4
- C=C(C)C1=NC(C)CCC1=N → C=C.C=C(C)C(=C=N)/N=C/C: 77.9 ± 0.8, +56.5 ± 0.8
- CC1=NCCCC1C(C)C → C=C.C=N/C(C)=C\C(C)C: 81.4 ± 0.7, +48.1 ± 0.7
- C[C@@]12C=C1O[C@@H](O)C2 → C=CO.CC1=CC1=O: 22.6 ± 0.3, -7.8 ± 0.3
- CC1(NN)NCNC(Br)=C1N → C/C(NN)=C(/N)C(=N)Br.C=N: 53.6 ± 0.8, +26.7 ± 0.8
- BC[C@@H]1C[C@@H](Br)ON=C1Cl → BC/C=C(\Cl)N=O.C=CBr: 68.3 ± 0.7, +51.1 ± 0.7
- COC1=CCNC(=O)O1 → C=CC(=O)OC.N=C=O: 41.5 ± 0.6, +2.5 ± 0.6